Computed reactant, transition state and product (gas phase, no zero-point energy; from a machine-learned potential, ±3 kJ/mol)

C/C=C(C)/C(=C\C)SC → C=C/C(SC)=C(/C)CC ([1,5] hydrogen shift)

Reactant (Å):
C 1.7 -0.4 2.1
C 0.6 -0.4 1.1
C 0.4 0.3 0.0
C 1.3 1.4 -0.4
C -0.9 0.1 -0.8
C -2.1 0.3 -0.4
C -2.5 0.9 1.0
S -0.6 -0.3 -2.5
C 0.6 -1.7 -2.3
H 2.4 0.4 1.8
H 1.4 -0.3 3.1
H 2.3 -1.3 2.0
H -0.2 -1.2 1.3
H 2.2 1.4 0.1
H 0.8 2.4 -0.3
H 1.5 1.3 -1.5
H -2.9 0.1 -1.0
H -1.6 1.2 1.5
H -3.1 1.8 0.8
H -3.1 0.2 1.5
H 0.8 -2.1 -3.3
H 1.5 -1.3 -1.9
H 0.1 -2.5 -1.7

Transition state (Å), 173 kJ/mol above it:
C 1.2 0.8 2.3
C 0.2 0.2 1.4
C 0.4 0.2 0.0
C 1.7 0.7 -0.5
C -0.7 -0.1 -0.8
C -2.0 0.1 -0.4
C -2.4 0.3 1.0
S -0.5 -0.2 -2.6
C 0.3 -1.8 -2.7
H 1.5 1.8 2.0
H 0.8 0.9 3.4
H 2.1 0.2 2.4
H -0.3 -0.7 1.8
H 2.5 0.2 -0.0
H 1.8 1.8 -0.3
H 1.8 0.6 -1.6
H -2.7 0.4 -1.1
H -1.1 0.8 1.4
H -3.3 0.8 1.1
H -2.3 -0.5 1.7
H 0.5 -2.0 -3.8
H 1.3 -1.7 -2.2
H -0.3 -2.5 -2.3

Product (Å), at +13 kJ/mol:
C 1.0 1.8 2.1
C 0.5 0.5 1.7
C 0.7 0.2 0.2
C 2.2 0.3 -0.2
C -0.3 -0.0 -0.6
C -1.7 -0.1 -0.3
C -2.2 -1.1 0.6
S 0.0 -0.0 -2.4
C -0.9 -1.5 -2.9
H 0.5 2.6 1.6
H 0.8 2.0 3.2
H 2.1 2.0 2.0
H 1.1 -0.3 2.3
H 2.8 -0.1 0.5
H 2.5 1.4 -0.4
H 2.3 -0.2 -1.2
H -2.4 0.6 -0.8
H -0.5 0.4 1.9
H -3.2 -1.1 0.8
H -1.5 -1.8 1.0
H -0.8 -1.5 -4.0
H -0.5 -2.4 -2.4
H -2.0 -1.4 -2.6

Changing bonds at start, saddle and product (Å; atoms numbered as listed): C7–H18 1.09, 1.43, 2.59; C2–H18 2.80, 1.39, 1.09


FCC1(F)CCCC1 → F.FC=C1CCCC1 (loss of hydrogen fluoride)

Reactant (Å):
F 1.3 2.6 0.6
C 0.8 1.9 -0.5
C 0.6 0.5 -0.1
F 1.8 -0.1 0.3
C -0.3 0.3 1.1
C -0.7 -1.2 1.1
C -0.8 -1.5 -0.4
C -0.0 -0.4 -1.1
H 1.6 1.9 -1.3
H -0.1 2.3 -0.9
H -1.2 0.9 1.0
H 0.1 0.6 2.1
H -1.6 -1.4 1.7
H 0.2 -1.7 1.5
H -1.8 -1.5 -0.7
H -0.4 -2.5 -0.6
H 0.7 -0.8 -1.8
H -0.7 0.2 -1.7

Transition state (Å), 255 kJ/mol above it:
F 0.9 2.9 0.4
C 0.8 1.9 -0.5
C 0.1 0.7 -0.2
F 2.0 -0.2 0.0
C -0.3 0.3 1.2
C -0.5 -1.2 1.1
C -0.9 -1.5 -0.3
C -0.3 -0.3 -1.2
H 1.8 1.1 -0.4
H 0.7 2.3 -1.5
H -1.3 0.8 1.3
H 0.3 0.7 2.0
H -1.2 -1.6 1.8
H 0.5 -1.6 1.3
H -2.0 -1.5 -0.4
H -0.5 -2.4 -0.7
H 0.5 -0.6 -1.8
H -1.1 0.2 -1.8

Product (Å), at +43 kJ/mol:
F 0.5 3.0 0.4
C 0.3 2.0 -0.5
C -0.0 0.8 -0.2
F 2.9 0.2 -0.0
C -0.3 0.3 1.2
C -0.5 -1.2 1.0
C -1.1 -1.4 -0.4
C -0.3 -0.4 -1.2
H 2.1 0.7 -0.2
H 0.5 2.4 -1.6
H -1.3 0.8 1.5
H 0.5 0.6 1.9
H -1.1 -1.6 1.8
H 0.5 -1.7 1.1
H -2.1 -1.1 -0.4
H -1.0 -2.4 -0.8
H 0.7 -0.8 -1.5
H -0.7 -0.0 -2.1

Changing bonds at start, saddle and product (Å; atoms numbered as listed): C2–H9 1.09, 1.25, 2.28; C3–F4 1.40, 2.08, 3.02; F4–H9 2.55, 1.37, 0.93


O=C(O)[C@H]1C=C[C@@H](CF)C=C1 → FCC1C=CC=CC1.O=C=O (loss of carbon dioxide)

Reactant (Å):
C 1.1 -1.1 -0.2
C 1.2 -0.1 -1.0
C 0.6 1.2 -0.7
C 0.0 1.3 0.7
C -0.0 0.3 1.5
C 0.4 -1.1 1.1
C -0.6 1.5 -1.7
F -1.1 2.8 -1.5
C -0.7 -2.1 1.0
O -0.6 -3.3 1.2
O -1.9 -1.6 0.7
H 1.6 -2.1 -0.5
H 1.7 -0.2 -2.0
H 1.3 2.0 -0.9
H -0.3 2.3 1.0
H -0.4 0.4 2.5
H 1.1 -1.5 1.9
H -0.2 1.5 -2.7
H -1.4 0.8 -1.6
H -1.9 -0.6 0.7

Transition state (Å), 177 kJ/mol above it:
C 1.4 -0.5 0.9
C 1.5 0.1 -0.2
C 0.5 1.0 -0.8
C -0.8 1.0 0.1
C -0.7 0.7 1.4
C 0.2 -0.4 1.7
C 0.1 0.4 -2.2
F -0.8 1.3 -2.8
C -0.8 -1.8 1.2
O -0.7 -2.7 1.9
O -1.4 -1.6 0.1
H 2.2 -1.2 1.3
H 2.5 -0.0 -0.8
H 0.9 2.0 -1.0
H -1.5 1.8 -0.2
H -1.4 1.0 2.1
H 0.3 -0.6 2.8
H 1.0 0.4 -2.9
H -0.3 -0.5 -2.2
H -1.3 -0.2 -0.1

Product (Å), at -50 kJ/mol:
C 1.3 -0.5 1.0
C 1.4 -0.1 -0.3
C 0.4 1.0 -0.8
C -0.9 0.9 -0.0
C -0.7 0.7 1.4
C 0.3 0.1 1.9
C 0.2 0.8 -2.3
F -0.5 1.9 -2.7
C -0.9 -2.9 1.0
O -0.2 -3.3 1.9
O -1.5 -2.5 0.1
H 2.0 -1.2 1.4
H 2.1 -0.5 -0.9
H 0.9 1.9 -0.6
H -1.5 1.8 -0.3
H -1.5 1.1 2.1
H 0.4 -0.1 3.0
H 1.2 0.9 -2.8
H -0.3 -0.1 -2.5
H -1.5 0.1 -0.4

Bond lengths, start to saddle to product (Å; atoms in order): C6–C9 1.53, 1.80, 3.30; O11–H20 0.97, 1.41, 2.65; C4–H20 2.70, 1.28, 1.10